Lowest calculated barriers found (gas phase, no zero-point energy; products apart; closed-shell steps only)

**C/C=C1\NCCC1N**

| product | reaction energy (kcal/mol) | barrier (kcal/mol) | kind |
|---|---|---|---|
| C/C=C1/C=CCN1.N | 11.2 ± 0.6 | 70.0 ± 0.6 | loss of ammonia |
| CCC1=NCCC1N | -6.5 ± 0.6 | 75.4 ± 0.6 |  |
| C=CC(N)C(=N)CC | 9.8 ± 0.6 | 76.1 ± 2.1 |  |
| C/C=C1\[NH2+]CC[C-]1N | 61.5 ± 0.6 | 82.9 ± 0.6 | hydrogen shift |
| C=CN/C(=C\N)CC | 12.8 ± 0.6 | 83.7 ± 2.1 |  |
| C/C=C(/C=N)NCC | 10.8 ± 0.6 | 99.9 ± 0.6 |  |
| C=N/C(=C\C)C(C)N | 16.1 ± 0.6 | 111.1 ± 0.6 |  |